Calculated relative energies of isomers, kcal/mol (gas phase, electronic energies; best shapes found; from a machine-learned potential, ±0.7 kcal/mol)

isomer,energy
C=CC(C=O)/C(O)=C(/N)Br,0.0
NC(Br)/C(O)=C\C1=COC1,17.9
N/C(Br)=C(\O)[C@@H]1[C@H]2CO[C@H]21,35.3

---

isomer,energy
CC(C)C1C=CNC=C1,0.0
C[C@@H]1CC=C[C@H]1/C=C\N,5.0
CC(C)[C@@H]1[C@@H]2C=NC[C@@H]21,10.5

---

isomer,energy
C[C@H]1C[C@](C)(O)C=C1CCCl,0.0
CC/C(=C\CC(C)=O)CCCl,7.2
CC(=O)C[C@@H]1[C@H](C)[C@H]1CCCl,12.5
C=C/C(=C/CC(C)O)CCCl,18.9
C/C=C(/CCCl)[C@@H]1C[C@]1(C)O,26.7

---

isomer,energy
CSC1=C(Cl)CN(C)N1,0.0
CSC1=C(Cl)C[NH+](C)[N-]1,21.8
CSC1=C(Cl)[CH-]N(C)[NH2+]1,46.2

---

isomer,energy
C[C@@H]1CS[SiH2]O[C@@H]1C,0.0
CC(=O)CC(C)S[SiH3],33.6
CC(=O)C(C)CS[SiH3],34.3
C/C(O)=C(\C)CS[SiH3],43.5
C=C(O)C(C)CS[SiH3],46.4

---

isomer,energy
[O-][N+]1=C2SOCC2(O)CS1,0.0
OC12COON=C1SSC2,17.9
[O-]N1C(=S)C2(O)CO[S+]1C2,19.6
OC12COON(SC1)C2=S,36.8